Computed activation energies (electronic energies, gas phase; relative to separate molecules; closed-shell steps only; machine-learned potential)

reaction, barrier (kcal/mol)
CSC(C)(C)CC(C)Cl -> C/C=C/C(C)(C)SC.Cl | 56 ± 1
CSC(C)(C)CC(C)Cl -> C=CCC(C)(C)SC.Cl | 57 ± 1
CSC(C)(C)CC(C)Cl -> CCC(Cl)C(C)(C)SC | 64 ± 1
CSC(C)(C)CC(C)Cl -> C=C(C)CC(C)Cl.CS | 71 ± 2
CSC(C)(C)CC(C)Cl -> CSC(C)(C)CCCCl | 75 ± 1
CSC(C)(C)CC(C)Cl -> C.C=C(CC(C)Cl)SC | 89 ± 2
C=CC(C)CNCCl -> C=CC(C)CN=C.Cl | 26 ± 1
C=CC(C)CNCCl -> C=C.C=CCNCCl | 89 ± 2
C=CC(C)CNCCl -> C=CC(CC)NCCl | 117 ± 1
CC1(C)CC([O-])=C=[S+]1 -> C[C@@]12CC(=O)[C@@H](C1)S2 | 45 ± 1
CC1(C)CC([O-])=C=[S+]1 -> CC1(C)C=C(O)[C]S1 | 67 ± 1
C=C/C=C/Br -> BrC1C=CC1 | 41 ± 1
C=C/C=C/Br -> C/C=C\[C]Br | 71 ± 1
C=C/C=C/Br -> Br.C#CC=C | 75 ± 1
CSCC=C=O.[CH2-][S+](C)C -> CSC/C=C(/[O-])C[S+](C)C | 1 ± 1
CSCC=C=O.[CH2-][S+](C)C -> [CH2-][S+](C)C(CSC)C(C)=O | 37 ± 1
CSCC=C=O.[CH2-][S+](C)C -> CSC/C=[C-]\OC[S+](C)C | 54 ± 1
CC(=O)ONS.O=CC1=CC1=O -> CC(=O)O[NH+](S)C1C([O-])=C1C=O | 8 ± 1
CC(=O)ONS.O=CC1=CC1=O -> C[C@@H](ONS)O[C@@H]1C(=O)C1=C=O | 50 ± 1